Calculated reactions, lowest barriers found (gas phase, electronic energies; products apart)

**CC(N=[N+]=[N-])S(C)(=O)=O**
* CC(=N)S(C)(=O)=O.N#N, Ea = 160 ± 9 kJ/mol; ΔE = -212 ± 3 kJ/mol  (loss of nitrogen)
* C/N=C/S(C)(=O)=O.N#N, Ea = 176 ± 9 kJ/mol; ΔE = -168 ± 3 kJ/mol  (loss of nitrogen)
* C=CS(C)(=O)=O.[N-]=[N+]=N, Ea = 218 ± 3 kJ/mol; ΔE = 96 ± 3 kJ/mol
* C=S(=O)(O)C(C)N=[N+]=[N-], Ea = 275 ± 3 kJ/mol; ΔE = 199 ± 3 kJ/mol  ([1,3] hydrogen shift)
* C/C(=N/N=N)S(C)(=O)=O, Ea = 281 ± 3 kJ/mol; ΔE = 77 ± 3 kJ/mol  ([1,4] hydrogen shift)